Reactions found by calculation (gas phase, no zero-point energy; reactants and products apart; machine-learned potential, ±3 kJ/mol)

C[C@@]1([SH:3])C[C@@H]1Br.OC(P)[C:2](S)=[CH2:1]>>C[C@@]1([S:3][C@@:2](S)([C@@H](O)P)[CH3:1])C[C@@H]1Br
broken S3–H4; formed C1–H4, C2–S3
barrier 123 kJ/mol   energy change -99 kJ/mol

C[C@@]1([SH:3])C[C@@H]1Br.OC(P)[C:2](S)=[CH2:1]>>C[C@@]1([S:3][CH2:1][C@H:2](S)[C@@H](O)P)C[C@@H]1Br
broken S3–H4; formed C1–S3, C2–H4
barrier 189 kJ/mol   energy change -95 kJ/mol

CO[C@](F)(C(C)=N)[C@:1](C)([NH2:2])[Cl:3]>>COC(F)(C(C)=N)[C:1](C)=[NH:2].[ClH:3]
broken C1–Cl3, N2–H4; formed Cl3–H4
barrier 120 kJ/mol   energy change 59 kJ/mol

CO[C@:1](F)(C(C)=[NH:2])[C@@:3](C)(Cl)[NH2:4]>>CO/[C:1](F)=C(\C)[NH2:2].C[C:3](Cl)=[NH:4]
broken C1–C3, N4–H5; formed N2–H5
barrier 197 kJ/mol   energy change 94 kJ/mol

CC([C@:3](F)([C@](C)(N)Cl)[O:2][CH3:1])=[NH:4]>>C/C(=[C:3](\F)C(C)(N)Cl)[NH2:4].[CH2:1]=[O:2]
broken C1–H5, O2–C3; formed N4–H5
barrier 250 kJ/mol   energy change 82 kJ/mol

CO[C@](F)(C([CH3:1])=[NH:2])[C@](C)(N)Cl>>CO[C@](F)(C(=[CH2:1])[NH2:2])[C@](C)(N)Cl
broken C1–H3; formed N2–H3
barrier 377 kJ/mol   energy change 7 kJ/mol

CO[C@@](F)([C@](C)(N)Cl)[C:1]([CH3:2])=[NH:3]>>CO[C@@](F)([C@](C)(N)Cl)[C:1]#[N:3].[CH4:2]
broken C1–C2, N3–H4; formed C2–H4
barrier 427 kJ/mol   energy change 37 kJ/mol